[R]C1CS1 with chloride: computed barriers against R (gas phase, no zero-point energy; relative to the pair in contact; lowest routes found; machine-learned potential, ±0.5 kcal/mol)

R = carbamoyl: NC(=O)C1CS1.[Cl-] → NC(=O)C(Cl)C[S-]

| R | barrier (kcal/mol) | reaction energy (kcal/mol) |
|---|---|---|
| carbamoyl | 14 | +2 |
| nitro | 14 | +8 |
| acetoxy | 16 | +4 |
| carboxymethyl | 17 | +8 |
| propargyl | 17 | +8 |
| hydroxy | 21 | +10 |
| methylsulfonyl | 23 | +11 |
| methoxymethyl | 26 | +10 |